Computed reactions, easiest found (gas phase, no zero-point energy; relative to separate molecules; products apart, ions in contact; closed-shell steps only; from a machine-learned potential)

**N[C@](F)([SiH3])[C@H]1CC1=O**

| product | barrier (kcal/mol) | reaction energy (kcal/mol) |
|---|---|---|
| N[C@@H]([SiH2]F)[C@H]1CC1=O | 13.4 ± 0.6 | -44.0 ± 0.6 |
| C=C(/C=C(\N)F)O[SiH3] | 28.9 ± 2.1 | -43.7 ± 0.6 |
| F.N=C([SiH3])C1CC1=O | 43.5 ± 0.6 | 11.7 ± 0.6 |
| O[C@@]12C[C@@H]1[C@@](F)([SiH3])N2 | 54.4 ± 0.6 | 7.1 ± 0.6 |
| C[C@H]1C(=O)N[C@]1(F)[SiH3] | 61.6 ± 0.6 | -33.6 ± 0.6 |

* * *

**CCN1C=CC(=C=O)C1=O**

| product | barrier (kcal/mol) | reaction energy (kcal/mol) |
|---|---|---|
| CC/N=C/C1C(=O)C1=C=O | 62.7 ± 0.7 | 57.9 ± 0.7 |
| C=C.O=C=C1CC=NC1=O | 68.7 ± 0.7 | 33.3 ± 0.7 |
| C/C=N\C=C/C(=C=O)C=O | 93.4 ± 0.7 | 25.9 ± 0.7 |

* * *

**C=C/C(=C\C(N)=C/N=S)OC**

| product | barrier (kcal/mol) | reaction energy (kcal/mol) |
|---|---|---|
| C=CC1(OC)C=C(N)C=NS1 | 12.2 ± 2.1 | -21.2 ± 2.1 |
| COC1=CCC(N=S)C(N)=C1 | 34.9 ± 2.2 | -6.1 ± 2.1 |
| COC1=CC(=N)[C@H](N=S)[C@H]1C | 66.4 ± 2.1 | -11.3 ± 2.1 |

* * *

**S=C=CC/C=C/S**

| product | barrier (kcal/mol) | reaction energy (kcal/mol) |
|---|---|---|
| S=C1[C@H](S)[C@H]2C[C@@H]12 | 27.7 ± 0.5 | 4.8 ± 0.5 |
| C#CSC(S)C=C | 37.4 ± 0.5 | 17.4 ± 0.5 |
| S=C1CCC=C1S | 47.8 ± 0.5 | -33.1 ± 0.5 |
| S=C[C@H]1C[C@H]1C=S | 53.4 ± 0.5 | 0.9 ± 0.5 |
| S=C[C@H]1C[C@@H]1C=S | 56.2 ± 0.5 | -0.9 ± 0.5 |
| S=C=CCCC=S | 59.9 ± 0.5 | -0.5 ± 0.5 |

* * *

**CPC(=S)C(C)SC**

| product | barrier (kcal/mol) | reaction energy (kcal/mol) |
|---|---|---|
| C/P=C(/S)C(C)SC | 36.8 ± 0.6 | 2.3 ± 0.6 |
| C/C=C(/S)PC.C=S | 39.9 ± 0.6 | 31.2 ± 0.6 |
| C/P=C(\S)C(C)SC | 45.2 ± 0.6 | -1.5 ± 0.6 |

* * *

**CC[C@H]1N[C@@H]1N.O=C=C1CCO1**

| product | barrier (kcal/mol) | reaction energy (kcal/mol) |
|---|---|---|
| CC[C@H]1N[C@@H]1NC(=O)[C@@H]1CCO1 | 31.8 ± 0.9 | -57.9 ± 0.8 |

* * *

**CC([SiH3])N(C)/C=C\F**

| product | barrier (kcal/mol) | reaction energy (kcal/mol) |
|---|---|---|
| C[C@H]1[SiH2][C@H](CF)N1C | 50.8 ± 0.6 | -8.1 ± 0.6 |
| C/N=C\CF.C=C[SiH3] | 55.2 ± 0.6 | 14.8 ± 0.6 |
| C=CN(C)C(C)[SiH2]F | 56.3 ± 0.6 | -56.4 ± 0.6 |
| CC([SiH3])N(C)[C]CF | 57.3 ± 0.6 | 22.1 ± 0.6 |
| C/N=C/CF.CC=[SiH2] | 60.4 ± 0.6 | 29.1 ± 0.6 |
| CC[SiH2]N(C)/C=C\F | 62.0 ± 0.6 | -29.9 ± 0.6 |
| C[C-]([SiH3])[NH+](C)/C=C\F | 78.6 ± 0.6 | 54.0 ± 0.6 |
| CCN(C)/C([SiH3])=C\F | 101.9 ± 0.6 | -5.0 ± 0.6 |

* * *

**C=C(F)C(CS)OCC**

| product | barrier (kcal/mol) | reaction energy (kcal/mol) |
|---|---|---|
| C=S.CCO/C=C(/C)F | 42.8 ± 0.6 | 27.7 ± 0.6 |
| C/C(F)=C/CS.CC=O | 48.6 ± 0.6 | 1.5 ± 0.6 |
| C/C(F)=C\CS.CC=O | 51.3 ± 0.6 | 2.8 ± 0.6 |
| CCO[C@H]1CS[C@]1(C)F | 53.2 ± 2.1 | -9.5 ± 0.6 |
| C=C(F)C(=C)OCC.S | 77.3 ± 0.6 | 13.5 ± 0.6 |
| C=C(F)/C=[O+]/CC.C[S-] | 83.8 ± 0.7 | 59.6 ± 2.1 |